Easiest calculated reactions found for OC1=CC1, by partner (electronic energies, gas phase; reactants and products apart)

- phenol → O=C1C[C@H]1[C@H]1C=CC=C(O)C1 (barrier 37.5 ± 0.5 kcal/mol, reaction energy -13.5 ± 0.5 kcal/mol)
- hydrogen cyanide → N=CC1CC1=O (barrier 21.5 ± 0.4 kcal/mol, reaction energy -33.2 ± 0.4 kcal/mol)
- hydrogen chloride → CC=C=O.Cl (barrier 17.4 ± 0.4 kcal/mol, reaction energy -42.7 ± 0.3 kcal/mol)
- pyridine → O[C@]12C[C@H]1[C@H]1C=C[C@@H]2C=N1 (barrier 21.9 ± 0.8 kcal/mol, reaction energy -25.8 ± 0.7 kcal/mol)
- methanol → CC=C=O.CO (barrier 20.0 ± 0.3 kcal/mol, reaction energy -42.7 ± 0.2 kcal/mol)
- vinyl alcohol → O=CC[C@H]1C[C@@H]1O (barrier 22.6 ± 0.3 kcal/mol, reaction energy -54.7 ± 0.3 kcal/mol)
- hydrogen fluoride → CC=C=O.F (barrier 20.9 ± 0.4 kcal/mol, reaction energy -42.7 ± 0.3 kcal/mol)
- water → CC=C=O.O (barrier 23.9 ± 0.3 kcal/mol, reaction energy -42.7 ± 0.2 kcal/mol)
- phosphaethene → CPC1CC1=O (barrier 6.5 ± 0.5 kcal/mol, reaction energy -53.6 ± 0.4 kcal/mol)
- boron trifluoride → O[C@]1(F)C[C@H]1B(F)F (barrier 11.7 ± 0.6 kcal/mol, reaction energy -13.8 ± 0.6 kcal/mol)
- methyl vinyl ether → CO[C@H](C)[C@H]1CC1=O (barrier 21.7 ± 0.3 kcal/mol, reaction energy -46.6 ± 0.3 kcal/mol)
- N,N-dimethylvinylamine → C[C@H]([C@H]1CC1=O)N(C)C (barrier 12.3 ± 0.6 kcal/mol, reaction energy -43.7 ± 0.6 kcal/mol)
- dimethylborane → CB(C)OC1=CC1.[H][H] (barrier 16.8 ± 0.5 kcal/mol, reaction energy -28.5 ± 0.5 kcal/mol)